Partners for COCOCCN: lowest calculated barriers found (gas phase, electronic energies; reactants and products apart; closed-shell steps only; from a machine-learned potential)

ozone: COCOCC(N)OOO, barrier 15.7 ± 2.1 kcal/mol, ΔE -49.2 ± 0.7 kcal/mol
hydrogen bromide: CO.NCCOCBr, barrier 34.3 ± 0.6 kcal/mol, ΔE 1.8 ± 0.6 kcal/mol
hydrogen chloride: CO.NCCOCCl, barrier 35.5 ± 0.6 kcal/mol, ΔE 2.5 ± 0.6 kcal/mol
hydrogen sulfide: COCS.NCCO, barrier 53.2 ± 0.6 kcal/mol, ΔE -0.7 ± 0.6 kcal/mol
trimethylamine: CCN.COCOCN(C)C, barrier 90.7 ± 0.8 kcal/mol, ΔE -3.9 ± 0.8 kcal/mol